Computed barriers and reaction energies (gas phase, no zero-point energy; relative to the pair in contact; products in contact; ±2 kJ/mol)

reactant: CC(=O)/C=C\[OH:1].N#[C-:2]
product: CC(=O)/C=C\[O-:1].N#[CH:2]
bonds: broken O1–H3; formed H3–C2
reaction energy: -8 kJ/mol
barrier: 28 kJ/mol

reactant: CC(=O)/C=[CH:1]\O.N#[C-:2]
product: C/C([O-])=C/[CH:1](O)[C:2]#N
bonds: formed C1–C2
reaction energy: 25 kJ/mol
barrier: 100 kJ/mol

reactant: CC(=O)/[CH:1]=C\O.N#[C-:2]
product: CC(=O)[CH:1]([CH-]O)[C:2]#N
bonds: formed C1–C2
reaction energy: 208 kJ/mol
barrier: 213 kJ/mol